Calculated reactions, lowest barriers found (gas phase, no zero-point energy; machine-learned potential)

C#CC(=C=C)C1CO1
* C#C/C(C=C)=C/C=O, energy change -39.6 ± 0.3 kcal/mol, barrier 50.6 ± 0.4 kcal/mol
* C#CC#CCCC=O, energy change -27.4 ± 0.3 kcal/mol, barrier 56.3 ± 0.3 kcal/mol
* C=C=C1C2=COCC12, energy change 14.1 ± 0.3 kcal/mol, barrier 58.3 ± 0.3 kcal/mol
* C#CC(=C=C)C(C)=O, energy change -30.6 ± 0.3 kcal/mol, barrier 62.6 ± 2.1 kcal/mol
* C#CC(C#C)=CCO, energy change -11.7 ± 0.3 kcal/mol, barrier 66.5 ± 0.4 kcal/mol
* C#CC1=C(CO)C1=C, energy change 6.6 ± 0.3 kcal/mol, barrier 67.6 ± 0.3 kcal/mol
* C#CC(C#C)=COC, energy change -5.1 ± 0.3 kcal/mol, barrier 78.0 ± 0.3 kcal/mol